Calculated reactions, lowest barriers found (gas phase, electronic energies; products apart; ±4 kJ/mol)

reaction, barrier, reaction energy (kJ/mol)
CN(C)C(O)CC(=O)CC(F)(F)F -> C=C(O)CC(F)(F)F.CN(C)C=O | 123 | +32
CN(C)C(O)CC(=O)CC(F)(F)F -> CNC.O=CCC(=O)CC(F)(F)F | 167 | +73
CN(C)C(O)CC(=O)CC(F)(F)F -> CN(C)[C@@H]1C[C@](O)(CC(F)(F)F)O1 | 225 | +44
CN(C)C(O)CC(=O)CC(F)(F)F -> CN(C)C(O)C/C(O)=C\C(F)(F)F | 271 | +40
CN(C)C(O)CC(=O)CC(F)(F)F -> CN(C)C(O)CC(=O)C=C(F)F.F | 324 | +118
CN(C)C(O)CC(=O)CC(F)(F)F -> CN(C)C(C)(O)C(=O)CC(F)(F)F | 421 | +2